Calculated relative energies of isomers, kJ/mol (gas phase, electronic energies; best shapes found; machine-learned potential)

Cc1c(S)ccn1S  0
CC1C(=S)C=CN1S  31 ± 2
C[C@@H]1C(=S)C[C@H]2SN12  79 ± 2
C[C@@H]1C(S)=C[C@H]2SN12  92 ± 2
C=CC(=S)C/C=N/S  120 ± 2
CC1C([S-])=CC[N+]1=S  151 ± 9
C/C=C([S-])\C=C/N=[SH+]  250 ± 9